Computed reactions and their energies (electronic energies, gas phase; products apart; closed-shell steps only; machine-learned potential, ±0.6 kcal/mol)

{"reactant": "Clc1ccc(N2C=CCC2)cc1", "reactions_kcal_mol": [{"product": "Clc1ccc(/N=C/C2CC2)cc1", "reaction_energy": 13.8, "type": "[1,3] shift of a group"}, {"product": "C1=CCN=C1.Clc1ccccc1", "reaction_energy": 12.8}]}

* * *

{"reactant": "OC1(F)C[BH-]([N+]23CC2C3F)C1", "reactions_kcal_mol": [{"product": "O[C@]1(F)CBN2C[C@@H](C1)[C@@H]2F", "reaction_energy": -52.4}]}

* * *

{"reactant": "CO/C(=C\\F)NC1=CN1", "reactions_kcal_mol": [{"product": "COC1=[NH+]C([NH-])=CC1F", "reaction_energy": -59.0, "type": "[1,5] shift of a group"}, {"product": "CO/C(=C\\F)N[C]C=N", "reaction_energy": -21.1, "type": "ring opening"}, {"product": "CO[C-](CF)/[NH+]=C1C=N\\1", "reaction_energy": 14.6, "type": "[1,5] hydrogen shift"}, {"product": "CO/C(CF)=N\\C1=CN1", "reaction_energy": -10.4, "type": "[1,3] hydrogen shift"}]}

* * *

{"reactant": "C[Si](C)(C)[CH-]C#N", "reactions_kcal_mol": [{"product": "[CH2-][Si](C)(C)CC#N", "reaction_energy": 19.7, "type": "[1,3] hydrogen shift"}, {"product": "C#C[N-][Si](C)(C)C", "reaction_energy": 18.5, "type": "[1,3] shift of a group"}, {"product": "C[Si](C)(C)C1[C-]=N1", "reaction_energy": 53.2, "type": "ring closure (ring of 3)"}, {"product": "C[Si](C)(C)C#C[NH-]", "reaction_energy": 23.9}]}

* * *

{"reactant": "CC[C@H](S)[C@@H](C)S", "reactions_kcal_mol": [{"product": "C/C=C\\C(C)S.S", "reaction_energy": 20.8, "type": "loss of hydrogen sulfide"}, {"product": "C/C=C(\\S)CC.S", "reaction_energy": 18.1, "type": "loss of hydrogen sulfide"}, {"product": "C[C@@H](S)C[C@H](C)S", "reaction_energy": -0.2}, {"product": "CCC(C)C(S)S", "reaction_energy": 2.4}]}

* * *

{"reactant": "C[C@H](C=N)/C(F)=C(\\F)[C@H]1CO1", "reactions_kcal_mol": [{"product": "C[C@H](C=N)[C@H](F)/C(F)=C\\C=O", "reaction_energy": -25.1}, {"product": "CC(=O)/C(F)=C(\\F)C(C)C=N", "reaction_energy": -27.5}]}

* * *

{"reactant": "CC1=NC1(O)[NH2+][B-](O)(C=O)CF", "reactions_kcal_mol": [{"product": "CC(=N)C(=N)O.O=CB(O)CF", "reaction_energy": -13.6}, {"product": "CC#N.NC(=[OH+])[B-](O)(C=O)CF", "reaction_energy": -15.9}, {"product": "CC1=NC/1=[NH+]/[B-](O)(C=O)CF.O", "reaction_energy": 15.2, "type": "loss of water"}]}

* * *

{"reactant": "CC[C@H]1C(C)=CS[C@]1(O)CC", "reactions_kcal_mol": [{"product": "CCC(=O)[C@@H](CC)[C@H](C)C=S", "reaction_energy": 8.4}, {"product": "CCC(=O)C(CC)/C(C)=C\\S", "reaction_energy": 5.5}, {"product": "C/C=C(\\O)C(CC)/C(C)=C\\S", "reaction_energy": 18.5}, {"product": "CC/C(=C(\\C)C=S)C(O)CC", "reaction_energy": 19.4}, {"product": "C/C=C(\\O)S/C=C(/C)CCC", "reaction_energy": 18.9}]}

* * *

{"reactant": "O=C1CC(=O)NC(=O)N1", "reactions_kcal_mol": [{"product": "O=C1CC(O)=NC(=O)N1", "reaction_energy": 13.7, "type": "[1,3] hydrogen shift"}, {"product": "O=C1CC(=O)NC(O)=N1", "reaction_energy": 18.4, "type": "[1,3] hydrogen shift"}, {"product": "O=c1cc(O)[nH]c(=O)[nH]1", "reaction_energy": 9.2, "type": "[1,3] hydrogen shift"}, {"product": "NC(=O)NC(=O)C=C=O", "reaction_energy": 34.6}, {"product": "N=C1CC(=O)NC(=O)O1", "reaction_energy": 21.3, "type": "[1,3] shift of a group"}, {"product": "N=C(O)NC(=O)C=C=O", "reaction_energy": 44.2}, {"product": "N=C(O)CC(=O)N=C=O", "reaction_energy": 34.1}, {"product": "CC(=O)NC(=O)N=C=O", "reaction_energy": 20.2}]}

* * *

{"reactant": "C=C(C)N(C#CS)NC", "reactions_kcal_mol": [{"product": "C=C(C)N=C=CS.C=N", "reaction_energy": -12.2}, {"product": "C=N.CC(C)=NC#CS", "reaction_energy": -10.0}, {"product": "CN[N+](C#C[S-])=C(C)C", "reaction_energy": 0.4, "type": "[1,6] hydrogen shift"}, {"product": "C=C1CC(S)[C]N1NC", "reaction_energy": -5.9}, {"product": "C#CC.CNN=C=CS", "reaction_energy": 24.3}]}

* * *

{"reactant": "CC(O)COS(C)(=O)=O", "reactions_kcal_mol": [{"product": "CC1COS(C)(=O)(O)O1", "reaction_energy": 43.9}, {"product": "C=C(C)O.CS(=O)(=O)O", "reaction_energy": 11.8}, {"product": "C=S(=O)(O)OCC(C)O", "reaction_energy": 48.8, "type": "[1,3] hydrogen shift"}, {"product": "C=CCOS(C)(=O)=O.O", "reaction_energy": 18.3, "type": "loss of water"}, {"product": "CC=O.COS(C)(=O)=O", "reaction_energy": 17.7, "type": "loss of acetaldehyde"}]}

* * *

{"reactant": "C#CC(CS)OCC", "reactions_kcal_mol": [{"product": "C=C=CCS.CC=O", "reaction_energy": 3.6, "type": "loss of acetaldehyde"}, {"product": "C=C=COCC.C=S", "reaction_energy": 26.9}, {"product": "CCOC1=CCSC1", "reaction_energy": -36.4}, {"product": "C=C1SCC1OCC", "reaction_energy": -17.0}, {"product": "C#C/C=C/S.CCO", "reaction_energy": 13.9, "type": "loss of ethanol"}, {"product": "C#CC(O)CS.C=C", "reaction_energy": 18.1, "type": "loss of ethylene"}, {"product": "C#CCOCC.C=S", "reaction_energy": 30.3}]}